Calculated reaction energies (gas phase, no zero-point energy; products apart; closed-shell steps only; machine-learned potential)

From CC/C=C/OCc1ccc(F)cc1
  C=CCC.O=Cc1ccc(F)cc1   reaction energy 0.18 ± 0.04 eV

From CC(C)(C)CO/C=C\Br
  CC(C)(C)CO[C]CBr   reaction energy 1.59 ± 0.03 eV
  CC(C)(C)[CH-]/[O+]=C\CBr   reaction energy 1.77 ± 0.03 eV
  Br.CC1(C)CC=COC1   reaction energy -0.18 ± 0.03 eV
  CC(C)(CO)C/C=C\Br   reaction energy -0.26 ± 0.03 eV

From Nc1ccc(CO/C=C\CO)cc1
  C=C1C=CC(N)=CC1.O=C=CCO   reaction energy 1.55 ± 0.04 eV

From CO/C=C\OC(F)(F)F
  CO/C=C\F.O=C(F)F   reaction energy 0.52 ± 0.03 eV

From C=C(C)/C=C\OCO
  C=C(C)CC=O.C=O   reaction energy 0.40 ± 0.01 eV
  C/C(=C/C=O)CCO   reaction energy -0.64 ± 0.01 eV
  C=C(C)/C=C\O.C=O   reaction energy 0.59 ± 0.01 eV
  C/C(=C\C=O)CCO   reaction energy -0.57 ± 0.01 eV

From C=COCC(=O)O
  CC1OCC(=O)O1   reaction energy -0.62 ± 0.01 eV
  C=C(O)OCC=O   reaction energy 0.70 ± 0.01 eV
  O=C1COC(O)C1   reaction energy -0.26 ± 0.01 eV
  [CH2-]/[O+]=C\CC(=O)O   reaction energy 2.04 ± 0.01 eV
  O=CCC1(O)CO1   reaction energy 0.80 ± 0.01 eV
  OC1(O)C=COC1   reaction energy 0.26 ± 0.01 eV
  O=C1COCCO1   reaction energy -0.12 ± 0.01 eV
  C=COC=C(O)O   reaction energy 1.22 ± 0.01 eV
  C=COC.O=C=O   reaction energy -0.33 ± 0.01 eV
  C=COC=C=O.O   reaction energy 1.97 ± 0.01 eV
  C=COC(=O)CO   reaction energy 0.04 ± 0.01 eV

From C=COC[Si](C)(C)C
  C=CO[Si](C)(C)CC   reaction energy -1.45 ± 0.02 eV
  C.C=COC=[Si](C)C   reaction energy 2.26 ± 0.02 eV
  C[Si]1(C)CCCOC1   reaction energy -0.48 ± 0.02 eV

From N#CC/C=C/OCc1ccc(C#N)cc1
  C=CCC#N.N#Cc1ccc(C=O)cc1   reaction energy 0.21 ± 0.05 eV

From ClC/C=C\OCCl
  C=CC(Cl)OCCl   reaction energy -0.20 ± 0.02 eV
  C=C=COCCl.Cl   reaction energy 1.32 ± 0.02 eV
  O=CC(CCl)CCl   reaction energy -0.89 ± 0.02 eV
  C=CC=O.ClCCl   reaction energy 0.25 ± 0.02 eV

From CO/C=C/C#N
  CC(C#N)C=O   reaction energy -0.58 ± 0.02 eV
  CC(=O)CC#N   reaction energy -0.86 ± 0.02 eV
  N=C=CC1CO1   reaction energy 1.43 ± 0.02 eV
  COC=C=C=N   reaction energy 1.57 ± 0.02 eV

From C=C(C)/C=C/OCO
  C=C(C)CC=O.C=O   reaction energy 0.47 ± 0.01 eV
  CC1=CC(OCO)C1   reaction energy 0.41 ± 0.01 eV
  C=C(C)/C=C/O.C=O   reaction energy 0.64 ± 0.01 eV

From CC(C)(C)CO/C=C/O
  CC(C)(C)COCC=O   reaction energy -0.35 ± 0.02 eV
  C=CO.CC(C)(C)C=O   reaction energy 0.08 ± 0.02 eV